Isomers by computed energy, eV (gas phase, no zero-point energy; best shapes found; machine-learned potential)

C#CC(/C=C(/C)N=S)=N\N < C#CC1=CC2(C)NSNN12 < C=C=C=CC(C)(N=N)N=S < C#CC1=CC(C)(N=S)N1N
0.00, 0.07 ± 0.09, 1.18 ± 0.09, 1.25 ± 0.09

---

CSC1=CC=CC12CC2 < CCC1=C(SC)C=C=C1 ≈ CCC1=C=C(SC)C=C1 < CCC1=C=CC=C1SC < CCC#C/C=C\[C]SC
0.00, 2.46 ± 0.09, 2.46 ± 0.09, 2.54 ± 0.03, 2.76 ± 0.03

---

C=CC1=NCC(CO)C1 < C=CC1=NOCC(C)C1 < C=C/C(=C/C(C)C)N=O < C=CC1=CC(C)C[OH+][N-]1
0.00, 1.25 ± 0.03, 2.36 ± 0.03, 3.78 ± 0.03

---

O=C1CC[C@@H]2C[C@]12Br < Br[C@@H]1C2=[O+][CH-][C@@H]1CC2 < BrC1=C2CCC1CO2
0.00, 3.23 ± 0.09, 3.28 ± 0.09

---

CCC/C(=N/O)PCC < CCC/C(=[NH+]/[O-])PCC < CCCC1N(O)P1CC
0.00, 0.41 ± 0.03, 0.53 ± 0.03

---

CC(C)(Br)C1CCCP1 < CC1(C)CCCPC1Br < CC1(C)C=[PH](Br)CCC1 < C=PC(Br)C(C)(C)CC < CC(C)CCC/P=C\Br
0.00, 0.04 ± 0.03, 0.45 ± 0.03, 0.99 ± 0.03, 1.00 ± 0.03